Calculated reactions, lowest barriers found (gas phase, no zero-point energy; products apart; closed-shell steps only; from a machine-learned potential)

reaction, barrier, reaction energy (kcal/mol)
C=N[C@H](F)[C@H](C)O >> C/N=C\F.CC=O  51.7 ± 0.5  12.8 ± 0.5
C=N[C@H](F)[C@H](C)O >> C/N=C/F.CC=O  51.9 ± 0.5  13.6 ± 0.5
C=N[C@H](F)[C@H](C)O >> C[C@@H]1OCN[C@@H]1F  62.0 ± 0.5  -6.5 ± 0.5
C=N[C@H](F)[C@H](C)O >> CC(O)/C=N/CF  64.7 ± 0.5  -1.6 ± 0.5
C=N[C@H](F)[C@H](C)O >> C=N/C(F)=C\C.O  74.9 ± 0.5  13.2 ± 0.5
C=N[C@H](F)[C@H](C)O >> C=CC(F)N=C.O  75.2 ± 0.5  18.2 ± 0.5
C=N[C@H](F)[C@H](C)O >> C.C=NC(F)C=O  97.6 ± 2.1  18.9 ± 0.5
C=N[C@H](F)[C@H](C)O >> O[C@H]1CCN[C@@H]1F  99.2 ± 0.5  -13.6 ± 0.5
CCCC(F)(C=S)C(N)=O >> CCC/C(F)=C/S.N=C=O  49.2 ± 0.7  15.7 ± 0.7
CCCC(F)(C=S)C(N)=O >> CCCC(F)(C=S)C(=N)O  49.3 ± 0.7  14.1 ± 0.7
CCCC(F)(C=S)C(N)=O >> CCC[C@]1(F)C(=N)O[C@H]1S  64.2 ± 0.8  24.0 ± 0.7
CCCC(F)(C=S)C(N)=O >> CCCC(=C=S)C(N)=O.F  65.8 ± 0.7  10.1 ± 0.7
C=CC(OC/C=C\C(F)F)SC >> C=CC(=O)SC.C=CCC(F)F  43.6 ± 0.8  -12.8 ± 0.8
C=CC(OC/C=C\C(F)F)SC >> C/C=C\SC.O=C/C=C\C(F)F  44.6 ± 0.8  2.5 ± 0.8
C=CC(OC/C=C\C(F)F)SC >> C=CC(O)SC.C=CC=C(F)F  72.8 ± 0.8  12.4 ± 0.8
C=CC(OC/C=C\C(F)F)SC >> C=CC(OCC=C=CF)SC.F  77.8 ± 0.9  34.2 ± 0.8
C/[O+]=C(\O)CC(=O)O >> CO/C(O)=C/C(O)=[OH+]  63.2 ± 0.3  8.3 ± 0.3
C/[O+]=C(\O)CC(=O)O >> COC(=O)OC(C)=[OH+]  90.1 ± 0.4  12.3 ± 0.3
C/[O+]=C(\O)CC(=O)O >> C/[O+]=C(/C)OC(=O)O  91.3 ± 0.4  15.8 ± 0.3
NC1(N)[C@@H](CCl)[C@H]1F >> C=CC(F)C(=N)N.Cl  25.6 ± 0.6  -5.1 ± 0.6
O[C@H]1C[SiH2]N2C[C@@H]12 >> C=CC1CN1[SiH2]O  49.3 ± 0.5  -21.6 ± 0.5
O[C@H]1C[SiH2]N2C[C@@H]12 >> OC1CC=N[SiH2]C1  62.0 ± 2.1  -19.6 ± 0.5
O[C@H]1C[SiH2]N2C[C@@H]12 >> C1=CC2CN2[SiH2]1.O  65.1 ± 0.5  9.9 ± 0.5
O[C@H]1C[SiH2]N2C[C@@H]12 >> C[SiH2]N1CC1C=O  82.7 ± 0.5  0.2 ± 0.5
O[C@H]1C[SiH2]N2C[C@@H]12 >> O=CC[SiH2]N1CC1  86.0 ± 0.5  3.8 ± 0.5
O[C@H]1C[SiH2]N2C[C@@H]12 >> [CH2-][N+]1=[SiH]CC(O)C1  89.8 ± 0.7  20.6 ± 0.5